Computed reactions, easiest found (gas phase, electronic energies; reactants and products apart; closed-shell steps only; from a machine-learned potential)

{
 "reactant": "Cc1cc(C)on1.NC1=C(F)CO1",
 "reactions_kcal_mol": [
  {
   "product": "CC1=C[C@](C)([C@]2(F)COC2=N)NO1",
   "reaction_energy": -16.8,
   "barrier": 28.9,
   "error": 1.0,
   "type": "addition"
  }
 ]
}
{
 "reactant": "C#CC(F)SC.C=CCC1=CNO1",
 "reactions_kcal_mol": [
  {
   "product": "C=CC[C@]1(C(=C)[C@@H](F)SC)C=NO1",
   "reaction_energy": -54.2,
   "barrier": 24.2,
   "error": 0.9,
   "type": "addition"
  },
  {
   "product": "C=C(C/C=C/C1=CNO1)C(F)SC",
   "reaction_energy": -46.1,
   "barrier": 31.9,
   "error": 0.9,
   "type": "addition"
  },
  {
   "product": "CSC(F)=C=CC(C)CC1=CNO1",
   "reaction_energy": -29.1,
   "barrier": 34.2,
   "error": 0.9,
   "type": "addition"
  }
 ]
}
{
 "reactant": "CC/C=C(\\O)OCl",
 "reactions_kcal_mol": [
  {
   "product": "CCC(Cl)C(=O)O",
   "reaction_energy": -68.8,
   "barrier": 12.6,
   "error": 2.2,
   "type": "[1,3] shift of a group"
  },
  {
   "product": "C.C=CC(=O)OCl",
   "reaction_energy": -3.1,
   "barrier": 61.4,
   "error": 0.5,
   "type": "loss of methane"
  }
 ]
}
{
 "reactant": "N/C=N/[C@H](N)[C@H](N)CS",
 "reactions_kcal_mol": [
  {
   "product": "N=CN[C@H](N)[C@H](N)CS",
   "reaction_energy": -1.4,
   "barrier": 51.0,
   "error": 0.6,
   "type": "[1,3] hydrogen shift"
  },
  {
   "product": "N/C=C/S.N/C=N/CN",
   "reaction_energy": 24.8,
   "barrier": 60.6,
   "error": 0.6
  },
  {
   "product": "N/C=N/CN.N=CCS",
   "reaction_energy": 23.7,
   "barrier": 62.4,
   "error": 0.6
  },
  {
   "product": "N=C(CS)C(N)NCN",
   "reaction_energy": 11.2,
   "barrier": 73.3,
   "error": 0.7
  }
 ]
}
{
 "reactant": "N#CC1=C(F)[C@H]2C[C@H]2C1=S",
 "reactions_kcal_mol": [
  {
   "product": "N#CC1=C2SC2CC=C1F",
   "reaction_energy": 14.2,
   "barrier": 30.9,
   "error": 0.7,
   "type": "[1,5] shift of a group"
  },
  {
   "product": "N#CC1=C2SCC2C=C1F",
   "reaction_energy": 9.1,
   "barrier": 50.7,
   "error": 2.1,
   "type": "[1,5] shift of a group"
  },
  {
   "product": "C=C/C=C(/F)C(=C=S)C#N",
   "reaction_energy": 18.6,
   "barrier": 50.8,
   "error": 2.1
  },
  {
   "product": "N#CC1C(=S)C=CC=C1F",
   "reaction_energy": -6.6,
   "barrier": 77.1,
   "error": 2.2
  }
 ]
}
{
 "reactant": "C=C(CO)C1=C(CF)NC1=N",
 "reactions_kcal_mol": [
  {
   "product": "C=C(CO)C(=C=N)C(=N)CF",
   "reaction_energy": -2.2,
   "barrier": 20.4,
   "error": 0.8,
   "type": "ring opening"
  },
  {
   "product": "C/C(CO)=C1/C(=N)N/C1=C\\F",
   "reaction_energy": -6.8,
   "barrier": 38.8,
   "error": 0.8,
   "type": "[1,5] hydrogen shift"
  },
  {
   "product": "C/C(CO)=C1/C(=N)N/C1=C/F",
   "reaction_energy": -4.5,
   "barrier": 44.6,
   "error": 0.8,
   "type": "[1,5] hydrogen shift"
  },
  {
   "product": "C=C1CO[C@]2(CF)NC(=N)[C@H]12",
   "reaction_energy": -20.9,
   "barrier": 62.2,
   "error": 0.8
  },
  {
   "product": "CC1(C2=C(CF)NC2=N)CO1",
   "reaction_energy": 11.5,
   "barrier": 67.6,
   "error": 0.8
  },
  {
   "product": "C=CC1=C(CF)NC1=N.C=O",
   "reaction_energy": 21.6,
   "barrier": 95.3,
   "error": 0.8,
   "type": "loss of formaldehyde"
  }
 ]
}
{
 "reactant": "C=C(OCN)C(C)Br",
 "reactions_kcal_mol": [
  {
   "product": "C=N.CC(=O)C(C)Br",
   "reaction_energy": 7.8,
   "barrier": 38.8,
   "error": 0.6
  },
  {
   "product": "C=C(O)C(C)Br.C=N",
   "reaction_energy": 18.6,
   "barrier": 44.3,
   "error": 0.6
  },
  {
   "product": "Br.C=CC(=C)OCN",
   "reaction_energy": 19.2,
   "barrier": 52.2,
   "error": 0.6,
   "type": "loss of hydrogen bromide"
  },
  {
   "product": "CC(Br)C(=O)CCN",
   "reaction_energy": -14.4,
   "barrier": 52.3,
   "error": 0.6,
   "type": "[1,3] shift of a group"
  },
  {
   "product": "C=CC(C)Br.NC=O",
   "reaction_energy": -4.7,
   "barrier": 75.6,
   "error": 0.6
  },
  {
   "product": "C#CC(C)Br.NCO",
   "reaction_energy": 36.1,
   "barrier": 81.0,
   "error": 0.6
  }
 ]
}
{
 "reactant": "CC1(OP)CS1",
 "reactions_kcal_mol": [
  {
   "product": "CC(=O)CSP",
   "reaction_energy": -14.7,
   "barrier": 31.5,
   "error": 0.4
  },
  {
   "product": "CC(C=S)OP",
   "reaction_energy": 4.3,
   "barrier": 48.4,
   "error": 0.4
  },
  {
   "product": "C/C(=C\\S)OP",
   "reaction_energy": 3.1,
   "barrier": 49.6,
   "error": 0.4
  },
  {
   "product": "C=C(CS)OP",
   "reaction_energy": 4.7,
   "barrier": 52.4,
   "error": 0.4
  }
 ]
}
{
 "reactant": "C=CCCOC[O+](C)[B-](F)(F)F",
 "reactions_kcal_mol": [
  {
   "product": "C=CCCOC.C=[O+][B-](F)(F)F",
   "reaction_energy": 22.6,
   "barrier": 61.7,
   "error": 0.8
  },
  {
   "product": "C.C=CCC/[O+]=C/O[B-](F)(F)F",
   "reaction_energy": -7.2,
   "barrier": 89.5,
   "error": 0.8,
   "type": "loss of methane"
  },
  {
   "product": "C=CCC.COC=O.FB(F)F",
   "reaction_energy": 2.4,
   "barrier": 94.0,
   "error": 2.2
  }
 ]
}
{
 "reactant": "BCC(C)(O)O",
 "reactions_kcal_mol": [
  {
   "product": "CC(=O)C[BH2-][OH2+]",
   "reaction_energy": -17.3,
   "barrier": 46.3,
   "error": 0.4
  },
  {
   "product": "B/C=C(\\C)O.O",
   "reaction_energy": 9.1,
   "barrier": 52.0,
   "error": 0.4,
   "type": "loss of water"
  },
  {
   "product": "C[BH2-]/[O+]=C(/C)O",
   "reaction_energy": -19.6,
   "barrier": 57.6,
   "error": 0.4
  },
  {
   "product": "BCC(=C)O.O",
   "reaction_energy": 20.1,
   "barrier": 68.0,
   "error": 0.4,
   "type": "loss of water"
  },
  {
   "product": "BCC(=O)O.C",
   "reaction_energy": -3.5,
   "barrier": 80.4,
   "error": 0.5,
   "type": "loss of methane"
  }
 ]
}
{
 "reactant": "C=C(ON)N(C)/C=N/C",
 "reactions_kcal_mol": [
  {
   "product": "C=C1ONN(C)CN1C",
   "reaction_energy": 12.4,
   "barrier": 103.1,
   "error": 0.7
  }
 ]
}
{
 "reactant": "C/C=C(\\F)C#CCO",
 "reactions_kcal_mol": [
  {
   "product": "CCC(F)=C=C1CO1",
   "reaction_energy": 21.1,
   "barrier": 70.7,
   "error": 0.6
  },
  {
   "product": "CC=C=C=C=CO.F",
   "reaction_energy": 25.2,
   "barrier": 79.8,
   "error": 0.6,
   "type": "loss of hydrogen fluoride"
  },
  {
   "product": "C=CC(F)=C=CCO",
   "reaction_energy": 2.1,
   "barrier": 80.1,
   "error": 0.6,
   "type": "[1,5] hydrogen shift"
  },
  {
   "product": "C=C=C=C(F)C(C)O",
   "reaction_energy": 7.6,
   "barrier": 85.9,
   "error": 0.6,
   "type": "[1,5] shift of a group"
  }
 ]
}